Lowest calculated barriers found (gas phase, no zero-point energy; reactants and products apart; closed-shell steps only; machine-learned potential)

reactant: C=C1CCOC(=C=CP)S1
product: C=C1CCO/C(=C/C=P)S1
barrier: 43.1 ± 0.7 kcal/mol
reaction energy: -21.8 ± 0.7 kcal/mol

reactant: C=C1CCOC(=C=CP)S1
product: C=C(S)CCOC#CC=P
barrier: 51.4 ± 0.7 kcal/mol
reaction energy: +20.9 ± 0.7 kcal/mol

reactant: C=C1CCOC(=C=CP)S1
product: C=C1CCOC12S/C2=C/P
barrier: 54.2 ± 2.1 kcal/mol
reaction energy: -12.3 ± 0.7 kcal/mol

reactant: C=C1CCOC(=C=CP)S1
product: C=CC(=C)SC(=O)/C=C/P
barrier: 54.9 ± 0.7 kcal/mol
reaction energy: -24.2 ± 0.7 kcal/mol

reactant: C=C1CCOC(=C=CP)S1
product: PC1CC23CCOC24[C-]1[S+]34
barrier: 57.0 ± 0.7 kcal/mol
reaction energy: +27.5 ± 0.7 kcal/mol

reactant: O=C(F)OC1(Br)CC1=O
product: C=C(OC(=O)F)C(=O)Br
barrier: 25.7 ± 0.7 kcal/mol
reaction energy: -34.9 ± 0.6 kcal/mol

reactant: O=C(F)OC1(Br)CC1=O
product: C=C(Br)C(=O)OC(=O)F
barrier: 34.2 ± 0.6 kcal/mol
reaction energy: -35.5 ± 0.6 kcal/mol

reactant: O=C(F)OC1(Br)CC1=O
product: O=C(O)F.O=C1C=C1Br
barrier: 39.8 ± 0.6 kcal/mol
reaction energy: +8.1 ± 0.6 kcal/mol

reactant: CC/C(CCl)=C(\C)S
product: C=C(CC)C(C)=S.Cl
barrier: 24.6 ± 0.6 kcal/mol
reaction energy: +12.2 ± 0.6 kcal/mol

reactant: CC/C(CCl)=C(\C)S
product: C=C(S)C(=C)CC.Cl
barrier: 46.7 ± 0.6 kcal/mol
reaction energy: +17.9 ± 0.6 kcal/mol

reactant: CC/C(CCl)=C(\C)S
product: CCC(CCl)C(C)=S
barrier: 52.7 ± 0.6 kcal/mol
reaction energy: -2.3 ± 0.6 kcal/mol

reactant: CC/C(CCl)=C(\C)S
product: C.C=C(S)C(=C)CCl
barrier: 78.4 ± 2.1 kcal/mol
reaction energy: +22.8 ± 0.6 kcal/mol

reactant: CCCOC(C)NSC
product: C/C=N/SC.CCCO
barrier: 56.0 ± 0.6 kcal/mol
reaction energy: +13.4 ± 0.6 kcal/mol

reactant: CCCOC(C)NSC
product: CC=O.CCCNSC
barrier: 75.4 ± 0.6 kcal/mol
reaction energy: +11.1 ± 0.6 kcal/mol

reactant: CCCOC(C)NSC
product: CCCOC(C)=N.CS
barrier: 80.1 ± 0.6 kcal/mol
reaction energy: -2.9 ± 0.6 kcal/mol

reactant: CCCOC(C)NSC
product: C/C=N/SC.C=O.CC
barrier: 86.8 ± 0.7 kcal/mol
reaction energy: +31.5 ± 0.6 kcal/mol

reactant: CCCOC(C)NSC
product: C.CCCO/C=N\SC
barrier: 94.6 ± 0.6 kcal/mol
reaction energy: +9.6 ± 0.6 kcal/mol

reactant: CCCOC(C)NSC
product: C.CCCO/C=N/SC
barrier: 101.3 ± 0.7 kcal/mol
reaction energy: +9.0 ± 0.6 kcal/mol

reactant: C[C@H]1CCC[C@H]1/N=C/O
product: C[C@H]1CCC[C@H]1NC=O
barrier: 37.0 ± 0.6 kcal/mol
reaction energy: -10.7 ± 0.6 kcal/mol

reactant: C/C=C(/C)[C@H](N)[C@@H](C)SC
product: C=CSC.CC/C(C)=C/N
barrier: 54.6 ± 0.7 kcal/mol
reaction energy: +19.1 ± 0.7 kcal/mol

reactant: C/C=C(/C)[C@H](N)[C@@H](C)SC
product: C/C=C(/C)C([NH3+])[C-](C)SC
barrier: 67.1 ± 0.7 kcal/mol
reaction energy: +58.6 ± 0.7 kcal/mol

reactant: C/C=C(/C)[C@H](N)[C@@H](C)SC
product: C/C=C(/C)[C@H](NC)[C@@H](C)S
barrier: 75.5 ± 0.7 kcal/mol
reaction energy: +5.6 ± 0.7 kcal/mol

reactant: C#C/C=C\S.CC(=O)C1(F)SS1=O
product: C#CC(C=S)C(C)(O)C1(F)SS1=O
barrier: 23.1 ± 0.9 kcal/mol
reaction energy: -9.6 ± 0.9 kcal/mol

reactant: CC[C@]12C(=N)N1[C@@]2(S)C=S
product: CCC12N=C1NSC=C2S
barrier: 15.3 ± 0.7 kcal/mol
reaction energy: -13.9 ± 0.7 kcal/mol

reactant: CC[C@]12C(=N)N1[C@@]2(S)C=S
product: CC/C(N=C=N)=C(\S)C=S
barrier: 17.1 ± 0.7 kcal/mol
reaction energy: -47.7 ± 0.7 kcal/mol

reactant: CC[C@]12C(=N)N1[C@@]2(S)C=S
product: CCC1(C(=S)C=S)NC1=N
barrier: 33.9 ± 0.7 kcal/mol
reaction energy: -14.2 ± 0.7 kcal/mol

reactant: CC[C@]12C(=N)N1[C@@]2(S)C=S
product: CCC1(C(S)=C=S)N=C1N
barrier: 39.0 ± 2.1 kcal/mol
reaction energy: -18.8 ± 0.7 kcal/mol

reactant: CC[C@]12C(=N)N1[C@@]2(S)C=S
product: CC[C@]1(C#N)N[C@@]1(S)C=S
barrier: 56.2 ± 0.7 kcal/mol
reaction energy: -36.0 ± 0.7 kcal/mol

reactant: CCC(N)(C#CF)C(N)N
product: CCC(N)=C=CF.N=CN
barrier: 38.0 ± 0.7 kcal/mol
reaction energy: -7.8 ± 0.7 kcal/mol

reactant: CCC(N)(C#CF)C(N)N
product: C=C.NC(=C=CF)C(N)N
barrier: 48.7 ± 0.7 kcal/mol
reaction energy: +7.3 ± 0.7 kcal/mol

reactant: CCC(N)(C#CF)C(N)N
product: CCC(N)(C#CF)C=N.N
barrier: 59.2 ± 0.7 kcal/mol
reaction energy: +15.2 ± 0.7 kcal/mol

reactant: C=CC#CC(C=O)OC
product: C=CC=C=CC=O.C=O
barrier: 47.5 ± 0.4 kcal/mol
reaction energy: +2.1 ± 0.4 kcal/mol

reactant: C=CC#CC(C=O)OC
product: C=CC1=C=C(OC)CO1
barrier: 54.9 ± 0.4 kcal/mol
reaction energy: +10.4 ± 0.4 kcal/mol

reactant: C=CC#CC(C=O)OC
product: CO[C@H]1C2=C=CCO[C@@H]21
barrier: 58.1 ± 0.4 kcal/mol
reaction energy: +46.7 ± 0.4 kcal/mol

reactant: C=CC#CC(C=O)OC
product: C=C=C=C1[C@H](O)[C@H]1OC
barrier: 61.4 ± 0.4 kcal/mol
reaction energy: +35.4 ± 0.4 kcal/mol

reactant: C=CC#CC(C=O)OC
product: C=CC#C/C(=C\O)OC
barrier: 69.0 ± 0.4 kcal/mol
reaction energy: +0.5 ± 0.4 kcal/mol

reactant: C=CC#CC(C=O)OC
product: C=C=C=C=CC=O.CO
barrier: 77.5 ± 0.4 kcal/mol
reaction energy: +26.0 ± 0.5 kcal/mol

reactant: C=CC#CC(C=O)OC
product: CO[C@H]1C2=C=CC[C@@H]1O2
barrier: 89.2 ± 2.1 kcal/mol
reaction energy: +49.0 ± 0.4 kcal/mol

reactant: C1=NCNN1.CPC(C)O
product: CP[C@H](C)O[C@@H]1NCNN1
barrier: 33.5 ± 0.7 kcal/mol
reaction energy: -10.8 ± 0.7 kcal/mol

reactant: C1=NCNN1.CPC(C)O
product: C[C@H](O)P(C)[C@H]1NCNN1
barrier: 45.1 ± 0.8 kcal/mol
reaction energy: -14.2 ± 0.7 kcal/mol

reactant: C1=NCNN1.CPC(C)O
product: CC(O)P(C)N1CNNC1
barrier: 62.7 ± 0.7 kcal/mol
reaction energy: -18.4 ± 0.7 kcal/mol

reactant: C1=NCNN1.CPC(C)O
product: C=NCNNP(C)C(C)O
barrier: 64.1 ± 0.7 kcal/mol
reaction energy: -10.4 ± 0.7 kcal/mol

reactant: C=C(Cl)CN.CC1C=NC=N1
product: C[C@H]1[C@@H]2C[C@@](Cl)(CN)N1C=N2
barrier: 23.0 ± 0.8 kcal/mol
reaction energy: -13.6 ± 0.8 kcal/mol

reactant: C=C(Cl)CN.CC1C=NC=N1
product: CC1=N[C@H](C[C@H](Cl)CN)N=C1
barrier: 28.1 ± 0.8 kcal/mol
reaction energy: -30.7 ± 0.8 kcal/mol

reactant: C=C(Cl)CN.CC1C=NC=N1
product: C[C@H]1[C@H]2N=CN1C[C@@]2(Cl)CN
barrier: 32.5 ± 0.8 kcal/mol
reaction energy: -9.6 ± 0.8 kcal/mol